[R]CN(C)N=O ([1,3] shift of a group): computed barriers for 15 substituents R (electronic energies, gas phase; closed-shell steps only; lowest routes found; from a machine-learned potential, ±0.5 kcal/mol)

R = methylthio: CSCN(C)N=O → CO/N=N/CSC

barrier, reaction energy (kcal/mol)
R = tert-butyl, 55.0, 6.2
R = silyl, 55.2, 7.2
R = trifluoromethyl, 55.3, 6.4
R = cyano, 55.5, 6.1
R = H, 55.7, 6.3
R = methyl, 55.8, 6.4
R = chloro, 57.3, 8.8
R = bromo, 57.3, 8.8
R = trifluoromethoxy, 57.5, 9.1
R = hydroxymethyl, 57.5, 6.4
R = methylthio, 57.7, 8.5
R = fluoro, 58.0, 9.7
R = amino, 58.0, 9.6
R = hydroxy, 58.8, 9.2
R = dihydroxyboryl, 61.0, 8.3